Calculated reaction energies (gas phase, electronic energies; products apart; closed-shell steps only; ±0.6 kcal/mol)

{
 "reactant": "CC(C)(C)COC(=O)OCS(C)(=O)=O",
 "reactions_kcal_mol": [
  {
   "product": "COC1(OCC(C)(C)C)OCS1(=O)=O",
   "reaction_energy": 41.4
  }
 ]
}


{
 "reactant": "CCOC(=O)OCF",
 "reactions_kcal_mol": [
  {
   "product": "C=C.O=C(O)OCF",
   "reaction_energy": 18.5,
   "type": "loss of ethylene"
  },
  {
   "product": "C=O.CCOC(=O)F",
   "reaction_energy": 19.8,
   "type": "loss of formaldehyde"
  },
  {
   "product": "CCO[C]O.O=CF",
   "reaction_energy": 54.0
  },
  {
   "product": "CC=O.O=COCF",
   "reaction_energy": 23.2,
   "type": "loss of acetaldehyde"
  }
 ]
}


{
 "reactant": "COC(=O)OCc1ccc(OC)cc1",
 "reactions_kcal_mol": [
  {
   "product": "C=C1C=CC(OC)=CC1OC(=O)OC",
   "reaction_energy": 27.4,
   "type": "[3,3] sigmatropic shift"
  }
 ]
}